Isomers, calculated energies in kJ/mol (electronic energies, gas phase; best shapes found)

NCCC1=CC[C@@H]2P[C@@H]2C1  0
NCCC1=CCC(P)=CC1  7 ± 3
NCCC1=CCC(=P)CC1  13 ± 3
NCC[C@@H]1C=C[C@]2(P)C[C@H]12  62 ± 3

CC(C)C1=NN(C)C(Br)=CC1  0
CC(C)C1=CCC(Br)=[N+](C)[N-]1  68 ± 3
CC(C)[C@@H]1C=C[C@]2(Br)N(C)N12  93 ± 3
CC(C)C1=CC=C(Br)[NH+](C)[N-]1  121 ± 3

CC1=CC(F)C(=O)C1  0
CC1=CC(F)=C(O)C1  38 ± 2
CC(/C=C\F)=C/C=O  74 ± 2
C=C(C)/C=C(/F)C=O  87 ± 2
C=C1C[C@]2(O)[C@H](F)[C@H]12  189 ± 2
C=C1C[C@@]2(O)[C@H](F)[C@@H]12  201 ± 2

NC1=NC(=O)C(O)N1  0
N=C(N)NC(=O)C=O  25 ± 2
NC(N)=NC(=O)C=O  26 ± 2
N=C(N)/N=C(\O)C=O  55 ± 2
N=C([NH3+])/N=C(/[O-])C=O  178 ± 2
N=C(N)N1C(=O)C1O  193 ± 2

C#CNC(=S)CO  0
C#C/N=C(/S)CO  35 ± 2
S=C1COC[C]N1  49 ± 2
C=C=[NH+]/C([S-])=C/O  113 ± 9
C#CNC1(S)CO1  118 ± 2

C=NC(=O)NNCC  0
C=N/C(O)=N\NCC  56 ± 2
C=[NH+]/C([O-])=N/NCC  88 ± 2

CN(C)C1(C)CCCS1  0
C=CCC(C)(S)N(C)C  83 ± 3
C=CCC(C)([S-])[NH+](C)C  149 ± 3

CCC1=CC=C(C=O)C1  0
CCC1=CCC(C=O)=C1  3 ± 2
CCC1=CCC(=C=O)C1  46 ± 2

C=C1OC2(C=C1C)CN2  0
CC1=C=CNCC(O)=C1  77 ± 3
C#C/C(C)=C\C1(O)CN1  125 ± 3

CC1C(=N)N(C)/C(=C/O)N1N  0
C[c-]1c(=N)n(C)c(CO)[n+]1N  71 ± 3
CC1=C([NH-])[NH+](C)/C(=C/O)N1N  213 ± 3